Calculated start, saddle point and product (gas phase, no zero-point energy; ±2 kJ/mol)

CCCSC(=C=O)OC → C=CC.COC(=S)C=O (loss of propene)

Start (Å)
C -1.141 -1.983 1.441
C -1.444 -1.006 0.315
C -0.662 -1.286 -0.958
S 1.143 -1.105 -0.794
C 1.299 0.575 -0.426
C 1.508 0.852 0.853
O 1.704 1.046 1.989
O 1.203 1.509 -1.437
C 1.317 2.843 -0.971
H -1.357 -3.006 1.134
H -0.092 -1.935 1.729
H -1.743 -1.760 2.320
H -2.507 -1.044 0.067
H -1.239 0.017 0.639
H -0.984 -0.642 -1.775
H -0.792 -2.322 -1.277
H 2.289 3.005 -0.495
H 1.227 3.484 -1.839
H 0.522 3.074 -0.256

Saddle point (Å), 177 kJ/mol above the start
C -1.191 -1.888 1.433
C -1.126 -1.091 0.151
C -0.531 -1.644 -0.992
S 1.657 -0.884 -1.074
C 1.404 0.660 -0.549
C 0.884 0.619 0.800
O 1.146 0.874 1.929
O 0.960 1.623 -1.394
C 0.957 2.934 -0.824
H -2.036 -2.577 1.417
H -0.279 -2.472 1.558
H -1.297 -1.242 2.301
H -1.935 -0.387 -0.021
H -0.222 -0.063 0.530
H -0.823 -1.288 -1.970
H -0.166 -2.661 -0.947
H 1.958 3.209 -0.495
H 0.624 3.603 -1.611
H 0.266 2.992 0.019

Product (Å), +16 kJ/mol from the start
C -1.584 -1.238 1.521
C -1.707 -0.592 0.180
C -1.157 -1.062 -0.940
S 2.858 -1.090 -1.352
C 1.954 0.112 -0.734
C 1.504 -0.059 0.698
O 1.411 0.850 1.485
O 1.710 1.224 -1.400
C 0.835 2.236 -0.858
H -2.567 -1.471 1.933
H -1.014 -2.163 1.460
H -1.091 -0.570 2.230
H -2.288 0.323 0.134
H 1.364 -1.111 0.978
H -1.279 -0.555 -1.888
H -0.573 -1.973 -0.942
H 1.342 2.788 -0.075
H 0.609 2.877 -1.702
H -0.074 1.787 -0.471

Changing bonds at start, saddle and product (Å; atoms numbered as listed): C2–H14 1.09, 1.42, 3.22; C3–S4 1.82, 2.32, 4.04; C6–H14 2.88, 1.33, 1.10


C=C(CC)[SiH2]C=O → C=C([SiH3])CC.[C-]#[O+] (loss of carbon monoxide)

Start (Å)
C -0.344 -1.574 -1.477
C -0.066 -0.404 -0.885
C -1.100 0.689 -0.788
C -1.357 1.142 0.647
Si 1.626 -0.154 -0.146
C 1.557 -0.412 1.752
O 1.859 0.452 2.552
H -1.324 -1.772 -1.898
H 0.392 -2.363 -1.566
H -0.763 1.549 -1.373
H -2.030 0.342 -1.243
H -2.124 1.914 0.678
H -0.457 1.556 1.104
H -1.690 0.308 1.264
H 2.536 -1.184 -0.688
H 2.147 1.205 -0.383
H 1.217 -1.399 2.136

Saddle point (Å), 199 kJ/mol above the start
C -0.422 -1.684 -1.279
C -0.138 -0.478 -0.777
C -1.119 0.664 -0.812
C -1.439 1.167 0.593
Si 1.557 -0.141 -0.053
C 2.068 0.039 1.759
O 2.286 -0.010 2.893
H -1.375 -1.891 -1.755
H 0.283 -2.505 -1.229
H -0.699 1.486 -1.396
H -2.034 0.344 -1.316
H -2.153 1.990 0.565
H -0.540 1.538 1.093
H -1.856 0.369 1.206
H 2.657 -1.025 -0.477
H 1.819 1.233 -0.582
H 1.180 -1.200 1.254

Product (Å), -15 kJ/mol from the start
C -0.275 -1.610 -1.720
C -0.177 -0.497 -0.982
C -1.279 0.534 -0.985
C -1.907 0.740 0.392
Si 1.355 -0.230 0.050
C 3.575 0.739 2.870
O 3.225 0.761 3.943
H -1.147 -1.805 -2.336
H 0.508 -2.357 -1.735
H -0.876 1.487 -1.338
H -2.047 0.231 -1.700
H -2.693 1.492 0.351
H -1.167 1.072 1.119
H -2.340 -0.189 0.759
H 2.318 -1.309 -0.244
H 1.960 1.082 -0.256
H 1.043 -0.247 1.495

Bond lengths, start to saddle to product (Å; atoms in order): Si5–C6 1.92, 1.89, 3.72; C6–H17 1.11, 1.61, 3.05; Si5–H17 2.63, 1.72, 1.48